Isomers by computed energy, kcal/mol (gas phase, no zero-point energy; best shapes found)

| isomer | energy |
|---|---|
| COC1=C/C(=C/N)C1 | 0.0 |
| C=C(C=C=CN)OC | 6.1 ± 0.6 |
| C=C(/C=C\[C]N)OC | 24.2 ± 0.6 |

| isomer | energy |
|---|---|
| CC(F)C(N)=O | 0.0 |
| CC(=O)C(N)F | 14.6 ± 0.4 |
| CC(O)C(=N)F | 17.8 ± 0.4 |
| C=CC(N)(O)F | 19.8 ± 0.4 |
| C[C@@H]1O[C@@]1(N)F | 33.9 ± 0.4 |

| isomer | energy |
|---|---|
| C/N=C/C=C=N | 0.0 |
| CNC=C=C=N | 13.0 ± 0.4 |
| C/N=C/C#CN | 14.9 ± 0.4 |

| isomer | energy |
|---|---|
| CC1=N/C(=N/O)NC1 | 0.0 |
| CC1CNC(N=O)=N1 | 24.1 ± 0.6 |
| CC(C)=NC(=N)N=O | 32.5 ± 0.6 |
| CC1=[NH+]/C(=N/[O-])NC1 | 41.4 ± 0.6 |
| CC1CN=C([NH+]=O)[N-]1 | 57.6 ± 2.1 |

| isomer | energy |
|---|---|
| C/C=C1/CCN=C(C)C1 | 0.0 |
| C=C1CC(=C)C(C)CN1 | 5.7 ± 0.6 |
| C=NC(=C)C/C(C)=C\C | 23.8 ± 0.6 |
| C/C=C(/C)CC1=NCC1 | 25.0 ± 0.6 |

| isomer | energy |
|---|---|
| CC(C)(N)C(=O)Cl | 0.0 |
| CC(C)(O)C(=N)Cl | 8.1 ± 0.5 |
| CC1(C)OC1(N)Cl | 24.0 ± 0.5 |

| isomer | energy |
|---|---|
| COCc1cnc[nH]1 | 0.0 |
| COCC1=NCN=C1 | 16.0 ± 0.6 |
| COCC1C=NC=N1 | 17.7 ± 0.6 |

| isomer | energy |
|---|---|
| O=C(NS)OCO | 0.0 |
| OCO/C(O)=N\S | 18.8 ± 0.5 |
| [O-]/C(O)=N\[SH+]CO | 22.5 ± 0.5 |

| isomer | energy |
|---|---|
| O=C1CN=CN1 | 0.0 |
| O=C1C=NCN1 | 5.0 ± 0.4 |
| Oc1cnc[nH]1 | 9.2 ± 0.4 |
| OC1=NCN=C1 | 12.8 ± 0.4 |
| OC1C=NC=N1 | 27.6 ± 0.4 |
| N/C=N\C=C=O | 34.9 ± 0.4 |
| [OH2+]c1c[n-]cn1 | 71.4 ± 0.4 |

| isomer | energy |
|---|---|
| CO[C@@H]1CSC(=O)[C@H](C)C1 | 0.0 |
| COC1CSC(O)=C(C)C1 | 13.4 ± 0.7 |
| C=C(CC(C)C(O)=S)OC | 13.7 ± 0.7 |
| C/C=C/C(CSC=O)OC | 21.0 ± 0.7 |
| CO[C@H](C=S)C[C@@H](C)C=O | 28.2 ± 0.7 |